Computed reactions and their energies (gas phase, no zero-point energy; reactants and products apart; closed-shell steps only; machine-learned potential)

reactant: NC(N)(C/C=C/F)N=O
product: NC1(N)C=CC(F)ON1
reaction energy: -83 ± 3 kJ/mol

reactant: NC(N)(C/C=C/F)N=O
product: N=C(N)C/C=C/F.N=O
reaction energy: +73 ± 9 kJ/mol

reactant: NC(N)(C/C=C/F)N=O
product: C=CCF.N=C(N)N=O
reaction energy: +64 ± 3 kJ/mol

reactant: NC(N)(C/C=C/F)N=O
product: NC1(C/C=C/F)NN1O
reaction energy: +80 ± 3 kJ/mol

---

reactant: C[C@@]12CCN[C@@H]1C2=S
product: CC1=C([S-])C=[NH+]CC1
reaction energy: -49 ± 2 kJ/mol

reactant: C[C@@]12CCN[C@@H]1C2=S
product: C[C@@]12CCN3[C@@H]1[C@]32S
reaction energy: +65 ± 2 kJ/mol

---

reactant: CC(Cl)C(=O)CN
product: C[C@@H](Cl)[C@@H]1O[C@@H]1N
reaction energy: +79 ± 2 kJ/mol

reactant: CC(Cl)C(=O)CN
product: C=CC(=O)CN.Cl
reaction energy: +75 ± 2 kJ/mol

reactant: CC(Cl)C(=O)CN
product: C[C@@H](Cl)[C@@]1(O)CN1
reaction energy: +78 ± 2 kJ/mol

reactant: CC(Cl)C(=O)CN
product: C/C(Cl)=C(\O)CN
reaction energy: +28 ± 2 kJ/mol

reactant: CC(Cl)C(=O)CN
product: NCC(=O)CCCl
reaction energy: -1 ± 2 kJ/mol

reactant: CC(Cl)C(=O)CN
product: C=N.CCCl.[C-]#[O+]
reaction energy: +113 ± 2 kJ/mol

---

reactant: O=C1C[C@@H]2N[C@H]1[C@@H]2F
product: O=C1C=NC(CF)C1
reaction energy: -77 ± 2 kJ/mol

reactant: O=C1C[C@@H]2N[C@H]1[C@@H]2F
product: CC(=O)[C@H]1N=C[C@H]1F
reaction energy: +34 ± 2 kJ/mol

reactant: O=C1C[C@@H]2N[C@H]1[C@@H]2F
product: O=C1CN=CC(F)C1
reaction energy: -68 ± 2 kJ/mol

---

reactant: C=C(O)C(=C)Br.O=NC(=O)CS
product: C=C(Br)C(=O)CC(O)(CS)N=O
reaction energy: -127 ± 9 kJ/mol

reactant: C=C(O)C(=C)Br.O=NC(=O)CS
product: O=NC1(CS)CC(O)=C(Br)CO1
reaction energy: -134 ± 9 kJ/mol

reactant: C=C(O)C(=C)Br.O=NC(=O)CS
product: O=NC1(CS)CC(Br)=C(O)CO1
reaction energy: -129 ± 9 kJ/mol

reactant: C=C(O)C(=C)Br.O=NC(=O)CS
product: C=C(Br)C(C)(O)O/C(=C\S)N=O
reaction energy: -87 ± 9 kJ/mol

reactant: C=C(O)C(=C)Br.O=NC(=O)CS
product: C/C(O)=C(\Br)CSCC(=O)N=O
reaction energy: -107 ± 9 kJ/mol

reactant: C=C(O)C(=C)Br.O=NC(=O)CS
product: C=C(O)C(Br)CO/C(=C\S)N=O
reaction energy: -64 ± 9 kJ/mol

---

reactant: CON[SiH2]C.Cc1occc1F
product: CON[Si@@H](C)[C@@]1(C)OCC=C1F
reaction energy: -44 ± 4 kJ/mol

reactant: CON[SiH2]C.Cc1occc1F
product: CON[Si@@H](C)[C@H]1C=C(F)[C@H](C)O1
reaction energy: -46 ± 4 kJ/mol

reactant: CON[SiH2]C.Cc1occc1F
product: CON[SiH2]CC1(C)OCC=C1F
reaction energy: -20 ± 4 kJ/mol

reactant: CON[SiH2]C.Cc1occc1F
product: CON[SiH2]C[C@@H]1C=C(F)[C@@H](C)O1
reaction energy: -24 ± 4 kJ/mol

---

reactant: CNC(C#CON)NN
product: CNC(NN)C(N)=C=O
reaction energy: -292 ± 3 kJ/mol

reactant: CNC(C#CON)NN
product: C[NH2+]C(C#CON)[N-]N
reaction energy: +230 ± 3 kJ/mol

---

reactant: C=CN1[C@@H](COC)[C@@]1(F)[SiH3]
product: C=C/N=C(\F)C([SiH3])COC
reaction energy: -127 ± 3 kJ/mol

reactant: C=CN1[C@@H](COC)[C@@]1(F)[SiH3]
product: C=C/N=C(/[SiH3])C(F)COC
reaction energy: -60 ± 3 kJ/mol

reactant: C=CN1[C@@H](COC)[C@@]1(F)[SiH3]
product: C/C=N/C(F)([SiH3])/C=C/OC
reaction energy: -105 ± 3 kJ/mol

reactant: C=CN1[C@@H](COC)[C@@]1(F)[SiH3]
product: C=C[NH+]1C(COC)C1(F)[SiH2-]
reaction energy: +187 ± 3 kJ/mol

reactant: C=CN1[C@@H](COC)[C@@]1(F)[SiH3]
product: C/C=[N+]1\[C-](COC)C1(F)[SiH3]
reaction energy: +132 ± 3 kJ/mol